Isomers by computed energy, kJ/mol (electronic energies, gas phase; best shapes found; machine-learned potential)

isomer,energy
CP1CC(=O)C(C)(N)N1,0
C=C(N)C(=O)CP(C)N,35 ± 3
CC(=N)C(=O)CP(C)N,38 ± 3

---

isomer,energy
CC1C=C(C=O)C(=S)C1,0
O=CC1=C(S)C[C@H]2C[C@@H]12,43 ± 3
O=C/C=C/C1CC(=S)C1,116 ± 3
O=CC1=C[C@@H]2C[C@@]1(S)C2,129 ± 3
OC=C=CC1CC(=S)C1,214 ± 3

---

isomer,energy
CNC(C(C)=N)C(C)=N,0
CNCC(=N)CC(C)=N,3 ± 3
CN[C@H]1C(=N)C[C@]1(C)N,42 ± 3

---

isomer,energy
[O+]#CCB(O)O,0
OB(O)C=C=[OH+],160 ± 2
O=C1C[OH+]B1O,236 ± 2

---

isomer,energy
CC=C=CC#[O+],0
CC#CCC#[O+],44 ± 1
C=C=C1CC1=[OH+],183 ± 1

---

isomer,energy
CC1CN=C(N)C1,0
CC(C)CNC#N,59 ± 2
CC(C)CN=C=N,75 ± 2
CC(C)/C=N/C=N,88 ± 2